[1,4] hydrogen shift, calculated barrier and reaction energy (gas phase, electronic energies; from a machine-learned potential)

barrier, reaction energy in kJ/mol
- C=C=C=NC(C)CN → C=C[C]/N=C(/C)CN: 213 ± 3, 21 ± 2
- C=C=C(C=C)O[SiH2]C → C=C[C-](C=C)/[O+]=[SiH]/C: 157 ± 2, 102 ± 9
- CB[C@H](C)O[C@@H](C)OC → C[BH2-]C(C)O/C(C)=[O+]\C: 138 ± 3, 104 ± 3
- NCCN1NCC1S → NCCN1[NH2+]CC1[S-]: 160 ± 2, 111 ± 2
- ONC1=C=NCC1 → [O-]/[NH+]=C1\C=NCC1: 1 ± 2, -213 ± 2
- C=C1CCC(C)=C1N(N)S → C=C1CCC(C)/C1=[N+](\N)[S-]: 190 ± 3, -29 ± 3